Calculated relative energies of isomers, kcal/mol (gas phase, no zero-point energy; best shapes found; machine-learned potential, ±0.7 kcal/mol)

isomer,energy
CC(N)(O)CC(C)(C)C=S,0
C[C@@H](CC=S)C[C@@](C)(N)O,1
C[C@]1(C[C@@](C)(N)O)C[C@@H]1S,7